Calculated barriers (gas phase, electronic energies; relative to separate molecules; from a machine-learned potential, ±0.6 kcal/mol)

Br.O=C(Cl)CS
* Cl.O=C(Br)CS, barrier 21.2 kcal/mol
* OC(Cl)(Br)CS, barrier 28.7 kcal/mol  (addition)


Br.O=C(O)CCC(=O)Cl
* O=C(Cl)CCC(O)(O)Br, barrier 21.6 kcal/mol  (addition)
* Cl.O=C(O)CCC(=O)Br, barrier 23.3 kcal/mol
* O.O=C(Cl)CCC(=O)Br, barrier 28.1 kcal/mol
* O=C(O)CCC(O)(Cl)Br, barrier 31.5 kcal/mol  (addition)


Br.O=C(Cl)CF
* Cl.O=C(Br)CF, barrier 29.6 kcal/mol
* OC(Cl)(Br)CF, barrier 33.5 kcal/mol  (addition)
* F.O=C(Cl)CBr, barrier 56.0 kcal/mol


Br.O=C(Cl)CC(F)F
* Cl.O=C(Br)CC(F)F, barrier 24.9 kcal/mol
* OC(Cl)(Br)CC(F)F, barrier 34.3 kcal/mol  (addition)


Br.C=CCCC(=O)Cl
* C=CCCC(=O)Br.Cl, barrier 21.7 kcal/mol
* C=CCCC(O)(Cl)Br, barrier 33.7 kcal/mol  (addition)


Br.O=C(Cl)CC1CO1
* Cl.O=C(Br)CC1CO1, barrier 22.7 kcal/mol
* O[C@](Cl)(Br)C[C@H]1CO1, barrier 32.4 kcal/mol  (addition)


Br.CC(=O)Cl
* CC(=O)Br.Cl, barrier 22.9 kcal/mol
* CC(O)(Cl)Br, barrier 30.6 kcal/mol  (addition)


Br.O=C(Cl)CC1CCC1
* Cl.O=C(Br)CC1CCC1, barrier 20.4 kcal/mol
* OC(Cl)(Br)CC1CCC1, barrier 32.0 kcal/mol  (addition)
* O=C(Cl)CCCCCBr, barrier 58.0 kcal/mol